Isomers, calculated energies in kJ/mol (gas phase, no zero-point energy; best shapes found; ±2 kJ/mol)

isomer,energy
C=NC(=S)C1=C(C)C1,0
C=N/C(S)=C1\CC1=C,22
C=N/C(S)=C1/CC1=C,23
C[C@]12CN=C3S[C@@]31C2,47
C#[N+]/C([S-])=C1/CC1C,115

---

isomer,energy
CC(=O)C(CO)OC=O,0
C/C(O)=C(/CO)OC=O,37
CC1=C(CO)OC(O)O1,60